Calculated reaction energies (electronic energies, gas phase; products apart; closed-shell steps only; ±2 kJ/mol)

{"reactant": "C[C@@]12N[C@@H]1[C@H](N)[C@H]2S", "reactions_kj_mol": [{"product": "C/C(=C\\S)N/C=C\\N", "reaction_energy": -73}, {"product": "C[C@@]1(C=S)N[C@@H]1CN", "reaction_energy": -18}, {"product": "C[C@H]1N[C@@H]1[C@H](N)C=S", "reaction_energy": -18}, {"product": "C=C1[C@H](N)[C@H](N)[C@H]1S", "reaction_energy": -35}, {"product": "C[C@]12C=C(N)[C@H]1N2.S", "reaction_energy": 143, "type": "loss of hydrogen sulfide"}, {"product": "C[C@]1([C@H](S)C=N)CN1", "reaction_energy": -24}]}

* * *

{"reactant": "CC(C)CC(=O)C(=O)CBr", "reactions_kj_mol": [{"product": "C=C(O)C(=O)CBr.C=CC", "reaction_energy": 123, "type": "loss of propene"}, {"product": "CC(C)/C=C(\\O)C(=O)CBr", "reaction_energy": 18, "type": "[1,3] hydrogen shift"}, {"product": "CC(C)CC(=O)/C(O)=C/Br", "reaction_energy": 9, "type": "[1,3] hydrogen shift"}]}

* * *

{"reactant": "C[C@@H](S)N[C@@]12C[C@@H]1O2", "reactions_kj_mol": [{"product": "C=C(C=O)NC(C)S", "reaction_energy": -266}, {"product": "C=CC(=O)NC(C)S", "reaction_energy": -314}]}

* * *

{"reactant": "CCC1CCCNS1", "reactions_kj_mol": [{"product": "CCC(S)CCC=N", "reaction_energy": 25}, {"product": "CCC1CCC[NH+]1[S-]", "reaction_energy": 62, "type": "[1,2] shift of a group"}, {"product": "C=NSC(CC)CC", "reaction_energy": 66}]}

* * *

{"reactant": "CC1=CC(C)(C)C(C)=C1", "reactions_kj_mol": [{"product": "CC1=C[C@@]2(C)C[C@@]2(C)C1", "reaction_energy": 43}, {"product": "CC1=C[C@@H](C)[C@]2(C)C[C@H]12", "reaction_energy": 49}, {"product": "C=C1C=C(C)CC1(C)C", "reaction_energy": 2, "type": "[1,5] hydrogen shift"}]}

* * *

{"reactant": "CSNC1=C=C(C)CCC1", "reactions_kj_mol": [{"product": "CS/N=C1/C=C(C)CCC1", "reaction_energy": -201, "type": "[1,3] hydrogen shift"}, {"product": "C=CCC(C)=C=CNSC", "reaction_energy": 10}, {"product": "CCCC(C)=C=C=NSC", "reaction_energy": -6}]}